Computed reactant, transition state and product (gas phase, electronic energies; ±0.6 kcal/mol)

C/C(=N\[C@@H](C)N)[C@H](O)S → C/C(=[NH+]\[C@@H](C)N)[C@H](O)[S-] ([1,4] hydrogen shift)

Start (Å)
C -0.9 -1.4 0.4
C -0.8 0.1 -0.1
N 0.2 0.8 -0.3
C 1.6 0.3 -0.0
C 1.8 0.1 1.4
N 1.8 -0.9 -0.8
C -2.2 0.6 -0.4
O -2.7 -0.0 -1.6
S -2.2 2.4 -0.6
H 0.0 -1.9 0.3
H -1.3 -1.4 1.4
H -1.7 -1.9 -0.2
H 2.2 1.2 -0.4
H 2.9 -0.1 1.6
H 1.2 -0.8 1.8
H 1.6 1.0 2.0
H 1.7 -0.7 -1.8
H 2.8 -1.1 -0.7
H -2.9 0.4 0.3
H -2.3 0.5 -2.4
H -0.9 2.5 -0.7

Saddle point (Å), 8.0 kcal/mol above the start
C -0.9 -1.5 0.3
C -0.9 -0.0 -0.1
N 0.1 0.7 -0.2
C 1.5 0.5 -0.0
C 1.8 0.2 1.5
N 1.9 -0.7 -0.8
C -2.3 0.6 -0.4
O -2.8 -0.1 -1.5
S -2.0 2.4 -0.8
H 0.1 -1.9 0.2
H -1.3 -1.6 1.3
H -1.6 -2.0 -0.4
H 2.0 1.4 -0.3
H 2.9 0.1 1.6
H 1.3 -0.7 1.8
H 1.5 1.0 2.1
H 1.8 -0.4 -1.8
H 2.9 -0.9 -0.7
H -2.9 0.5 0.5
H -2.8 0.5 -2.2
H -0.5 1.8 -0.5

Product (Å), 6.6 kcal/mol from the start
C -0.9 -1.5 0.3
C -0.9 -0.0 -0.1
N 0.1 0.7 -0.2
C 1.5 0.4 -0.0
C 1.8 0.2 1.5
N 1.9 -0.7 -0.8
C -2.3 0.6 -0.4
O -2.8 -0.1 -1.5
S -2.1 2.4 -0.8
H 0.0 -1.9 0.2
H -1.3 -1.6 1.3
H -1.7 -2.0 -0.4
H 2.0 1.4 -0.3
H 2.9 0.1 1.6
H 1.3 -0.8 1.8
H 1.5 1.0 2.1
H 1.8 -0.4 -1.8
H 2.9 -0.9 -0.6
H -2.9 0.5 0.4
H -2.9 0.5 -2.2
H -0.3 1.7 -0.5

Changing bonds at start, saddle and product (Å; atoms numbered as listed): S9–H21 1.34, 1.65, 1.96; N3–H21 2.09, 1.27, 1.08